Isomers, calculated energies in kcal/mol (gas phase, electronic energies; best shapes found; ±0.7 kcal/mol)

CCNC(=O)C(C)CCPC  0.0
CC/N=C(\O)C(C)CCPC  15.4
CCN/C(O)=C(\C)CCPC  25.6

O=C(O)CCc1ccc(Cl)cc1  0.0
O=C1CCC2(C=CC(Cl)=CC2)O1  26.3
O=C1CC[C@H]2C=CC(Cl)=C[C@@H]2O1  31.8
O=C(O)[C@H]1C[C@@]12C=CC(Cl)=CC2  37.8

O=NSC1=NNCC1S  0.0
O=NSC1CNN=C1S  0.2
O=NS[C@]12NNC[C@H]1S2  10.4
ON1S[C@]12N=NC[C@@H]2S  16.5
CN/N=C(\C=S)SN=O  23.5
[O-][NH+]1SC2=NNCC2S1  26.1
O/N=S1\SC2CNN=C21  34.0

CC(C)(C=N)/C=C/CC=O  0.0
CC(C)(C=N)/C=C/C=C/O  3.4
CC(C)(C=N)[C@H]1C=C[C@@H]1O  17.7
C[C@]1(C=N)C[C@@H]1/C=C\CO  17.8
CC1(C)C=C=CC(O)NC1  22.3
CC1(C)[C@H](N)[C@H]1C=C=CO  31.5